Calculated reactions, lowest barriers found (gas phase, electronic energies; reactants and products apart; closed-shell steps only; from a machine-learned potential)

Reactions of C=CC=C.CC(C)Cl

| product | barrier (kcal/mol) | reaction energy (kcal/mol) |
|---|---|---|
| C/C=C\CCC(C)Cl | 54.6 ± 2.1 | -20.6 ± 0.6 |
| C=CCCC(C)(C)Cl | 83.0 ± 0.7 | -22.0 ± 0.6 |
| C=CC(C)C(C)(C)Cl | 87.4 ± 0.6 | -22.1 ± 0.6 |

Reactions of CC(F)Cl.O=CO

| product | barrier (kcal/mol) | reaction energy (kcal/mol) |
|---|---|---|
| C[C@H](Cl)O[C@H](O)F | 73.2 ± 0.5 | -4.1 ± 0.5 |
| CC(F)(Cl)C(O)O | 82.8 ± 0.5 | -3.0 ± 0.5 |
| OC(O)CC(F)Cl | 84.1 ± 0.5 | -0.2 ± 0.5 |

Reactions of C=C(C)C(C)Cl.O=[O+][O-]

| product | barrier (kcal/mol) | reaction energy (kcal/mol) |
|---|---|---|
| C[C@H](Cl)[C@]1(C)COOO1 | 3.0 ± 0.7 | -57.7 ± 0.8 |
| C[C@H](Cl)[C@@]1(C)COOO1 | 3.5 ± 0.6 | -58.4 ± 0.6 |
| C=C(C)C(C)(Cl)OOO | 21.3 ± 2.1 | -46.8 ± 0.7 |

Reactions of O=C(O)OC1=C=NCO1

| product | barrier (kcal/mol) | reaction energy (kcal/mol) |
|---|---|---|
| O=C1C=NCO1.O=C=O | 3.8 ± 0.6 | -85.8 ± 0.6 |
| O=C(O)C1=NCOC1=O | 8.0 ± 0.6 | -74.5 ± 0.6 |

Reactions of COCCCl.S

| product | barrier (kcal/mol) | reaction energy (kcal/mol) |
|---|---|---|
| CO.SCCCl | 63.8 ± 0.4 | -4.9 ± 0.4 |
| CS.OCCCl | 66.2 ± 0.4 | -7.8 ± 0.4 |

Reactions of C[C@H]1N=CC[C@H]1CO

| product | barrier (kcal/mol) | reaction energy (kcal/mol) |
|---|---|---|
| C[C@H]1N[C@@H]2C[C@H]1CO2 | 52.0 ± 0.6 | -0.5 ± 0.6 |
| C=CC(CO)CC=N | 70.7 ± 0.6 | +18.1 ± 0.6 |
| C[C@H]1N[C@@H]2C[C@H]1[C@H]2O | 79.1 ± 2.1 | +21.2 ± 0.6 |
| [C-]#[N+][C@H](C)[C@@H](C)CO | 81.5 ± 0.6 | +15.0 ± 0.6 |
| C=O.CC1CCC=N1 | 93.4 ± 0.6 | +18.5 ± 0.6 |
| C[C@H]1COC=N[C@@H]1C | 96.2 ± 0.6 | -5.3 ± 0.6 |
| C=CN/C(C)=C/CO | 96.5 ± 0.6 | +18.2 ± 0.6 |

Reactions of C=C1C(C)N1N.N=C1CCON1

| product | barrier (kcal/mol) | reaction energy (kcal/mol) |
|---|---|---|
| C[C@H]1N(N)[C@]1(C)NC1=NOCC1 | 27.6 ± 0.9 | -42.1 ± 0.9 |
| C[C@H]1[C@@H](CNC2=NOCC2)N1N | 32.5 ± 0.8 | -37.6 ± 0.8 |

Reactions of C1=COC/C(=C2\CO2)N1

| product | barrier (kcal/mol) | reaction energy (kcal/mol) |
|---|---|---|
| C=C([O-])C1=[NH+]C=COC1 | 23.6 ± 2.1 | -16.9 ± 0.7 |